Isomers by computed energy, kJ/mol (electronic energies, gas phase; best shapes found; from a machine-learned potential, ±3 kJ/mol)

C=C(O)C(=O)N(C)CO  0
CN(CO)C1(O)CC1=O  193
CN(CO)C1=C(O)CO1  199